Isomers, calculated energies in kcal/mol (gas phase, no zero-point energy; best shapes found; ±0.6 kcal/mol)

isomer,energy
CCCOC(=O)N[SiH2]C,0
C[SiH2]OCCCOC=N,24
C[SiH2]N[C@H]1OC[C@H](C)O1,27
C[SiH2]NC1OCCCO1,29
C[SiH2]/N=C/OCCCO,35
C=CCOC(O)N[SiH2]C,41
[CH2-][SiH2][NH2+]C1OCCCO1,88

isomer,energy
CC1CC(N)=C1C=O,0
C=C(N)/C(C=O)=C/C,3
C[C@H]1CC(=N)[C@@H]1C=O,5
CC1CC(=N)/C1=C\O,5

isomer,energy
CC(=O)/C=C/CC#N,0
C=C(O)/C=C/CC#N,9
N#CCC1C=C(O)C1,18
N#CCCC1CC1=O,26

isomer,energy
C=CC(OC(C)=O)OC(=O)CC#CC,0
CC#CCC(=O)OC/C=C\OC(C)=O,2
C=CC(OC(C)=O)O/C(O)=C\C#CC,19